Lowest calculated barriers found (gas phase, electronic energies; relative to separate molecules; products apart, ions in contact; closed-shell steps only)

**C[C@@]1(S)CC[C@@H]1NN**
→ CC1=CCC1NN.S: Ea = 68.7 ± 0.6 kcal/mol, ΔE = +24.6 ± 0.6 kcal/mol  (loss of hydrogen sulfide)
→ CC1(S)CCC1=N.N: Ea = 71.6 ± 0.6 kcal/mol, ΔE = -13.9 ± 0.6 kcal/mol  (loss of ammonia)
→ CCC(C)(S)/C=N/N: Ea = 90.4 ± 0.6 kcal/mol, ΔE = -13.4 ± 0.6 kcal/mol
**C[C@@H]1C[C@@]2(Cl)O[C@@H]12**
→ C[C@@H]1C[C@@H]1C(=O)Cl: Ea = 41.2 ± 0.5 kcal/mol, ΔE = -34.3 ± 0.5 kcal/mol
→ CC1[CH-][O+]=C(Cl)C1: Ea = 42.9 ± 2.1 kcal/mol, ΔE = +18.6 ± 2.1 kcal/mol  (ring opening)
→ C[C@@H]1C[C@@]1(Cl)C=O: Ea = 55.0 ± 2.1 kcal/mol, ΔE = -22.5 ± 0.5 kcal/mol
→ C=C(Cl)O/C=C/C: Ea = 56.5 ± 0.7 kcal/mol, ΔE = -9.6 ± 0.5 kcal/mol
→ C[C@@H]1C=C(Cl)[C@H]1O: Ea = 64.2 ± 0.6 kcal/mol, ΔE = -12.0 ± 0.5 kcal/mol
**ClC1OO1.N/N=C/C(=O)S**
→ N/N=C/C(=O)[SH]=O.O=CCl: Ea = 4.7 ± 0.7 kcal/mol, ΔE = -42.2 ± 0.7 kcal/mol
**C=NC1(OC)C=CC1**
→ C=C/C=C(\N=C)OC: Ea = 33.1 ± 0.6 kcal/mol, ΔE = -17.0 ± 0.6 kcal/mol  (ring opening)
→ C=NC1=CCC1.C=O: Ea = 47.7 ± 0.6 kcal/mol, ΔE = +8.6 ± 0.6 kcal/mol  (loss of formaldehyde)
→ CO[C@@]12C=C[C@@H]1N2C: Ea = 63.4 ± 0.6 kcal/mol, ΔE = +30.1 ± 0.6 kcal/mol
→ C=NC1=CC=C1.CO: Ea = 73.4 ± 0.6 kcal/mol, ΔE = +48.0 ± 0.6 kcal/mol  (loss of methanol)
**CC(=N)CSP(C)C**
→ C=PC.CC(=N)CS: Ea = 71.8 ± 0.6 kcal/mol, ΔE = +42.4 ± 0.6 kcal/mol
→ C.CP(C)SCC#N: Ea = 102.4 ± 0.6 kcal/mol, ΔE = +7.3 ± 0.6 kcal/mol  (loss of methane)
**CCC(CC)OC(C)CO**
→ C=CCO.CCC(O)CC: Ea = 72.4 ± 0.4 kcal/mol, ΔE = +21.0 ± 0.4 kcal/mol
→ CC(=O)CO.CCCCC: Ea = 93.1 ± 2.0 kcal/mol, ΔE = +2.1 ± 0.4 kcal/mol
→ C=O.CCOC(CC)CC: Ea = 105.7 ± 0.4 kcal/mol, ΔE = +23.1 ± 0.4 kcal/mol  (loss of formaldehyde)
→ CCC(C)CC.O=CCO: Ea = 111.7 ± 0.4 kcal/mol, ΔE = +9.7 ± 0.4 kcal/mol
→ C.CCC(CC)O/C=C\O: Ea = 121.0 ± 0.4 kcal/mol, ΔE = +23.0 ± 0.4 kcal/mol  (loss of methane)
→ CC[C@@H](C)CO[C@@H](C)CO: Ea = 129.5 ± 0.4 kcal/mol, ΔE = +2.6 ± 0.4 kcal/mol
**NOP1N=CCC=C1O**
→ N=O.OC1=PN=CCC1: Ea = 52.4 ± 0.7 kcal/mol, ΔE = +44.9 ± 0.6 kcal/mol
→ N=O.OC1=CCCN=P1: Ea = 58.8 ± 0.7 kcal/mol, ΔE = +51.2 ± 0.6 kcal/mol
→ [NH-]OP1=[N+]=CCCC=1O: Ea = 63.0 ± 2.2 kcal/mol, ΔE = +54.0 ± 2.1 kcal/mol  ([1,5] hydrogen shift)
→ O[C@@H]1[C@@H]2CC=NP1ON2: Ea = 101.7 ± 0.6 kcal/mol, ΔE = -4.4 ± 0.6 kcal/mol
**CN(C)CC(Br)PS**
→ Br.CN(C)C/C=P/S: Ea = 51.3 ± 2.1 kcal/mol, ΔE = +17.5 ± 0.6 kcal/mol  (loss of hydrogen bromide)
→ C[NH+](C)C/C=P\S.[Br-]: Ea = 51.4 ± 0.6 kcal/mol, ΔE = -2.8 ± 0.6 kcal/mol  (loss of bromide)
→ C[NH+](C)C/C=P/S.[Br-]: Ea = 53.3 ± 0.6 kcal/mol, ΔE = -0.4 ± 0.6 kcal/mol  (loss of bromide)
→ CN(C)/C=C\Br.PS: Ea = 64.7 ± 0.6 kcal/mol, ΔE = +28.5 ± 0.6 kcal/mol
→ C[N+](C)(CCBr)P[S-]: Ea = 66.4 ± 0.6 kcal/mol, ΔE = +2.4 ± 0.6 kcal/mol
→ CN(C)C.S/P=C/Br: Ea = 71.4 ± 0.6 kcal/mol, ΔE = +25.4 ± 0.6 kcal/mol